Easiest reactions found, calculated (gas phase, no zero-point energy; reactants and products apart; closed-shell steps only; machine-learned potential)

**C=C([SiH3])C=N.FC(F)C1=CN1**
* C[C@]([SiH3])(C=N)[C@]1(C(F)F)C=N1, reaction energy -240 ± 3 kJ/mol, barrier 58 ± 3 kJ/mol  (addition)
* C=C(C=N)[SiH2][NH+]1C[C-]1C(F)F, reaction energy -186 ± 3 kJ/mol, barrier 60 ± 3 kJ/mol  (addition)
* [NH-]/C=C(\[SiH3])CC1(C(F)F)C=[NH+]1, reaction energy -24 ± 9 kJ/mol, barrier 61 ± 3 kJ/mol  (addition)
* C[C@]([SiH3])(C=N)[C@@H]1N=C1C(F)F, reaction energy -230 ± 3 kJ/mol, barrier 62 ± 3 kJ/mol  (addition)
* C[C@]([SiH3])(C=N)[C@@]1(C(F)F)C=N1, reaction energy -235 ± 3 kJ/mol, barrier 67 ± 3 kJ/mol  (addition)
* N/C=C(/[SiH3])CC(F)(F)C1=CN1, reaction energy -119 ± 3 kJ/mol, barrier 172 ± 3 kJ/mol  (addition)

---

**BC1=C(CCC)C1**
* BC1CC1=C.C=C, reaction energy 76 ± 2 kJ/mol, barrier 238 ± 2 kJ/mol  (loss of ethylene)

---

**CC(=N)C(Br)=C=S**
* CC1=C(Br)C(=S)N1, reaction energy 37 ± 2 kJ/mol, barrier 104 ± 2 kJ/mol  (ring closure (ring of 4))
* CC(=S)C(Br)=C=N, reaction energy 22 ± 2 kJ/mol, barrier 276 ± 2 kJ/mol  ([1,3] shift of a group)
* C=C=N.SC#CBr, reaction energy 237 ± 2 kJ/mol, barrier 309 ± 2 kJ/mol

---

**CC(S)(Cl)C=N.CON(C)CO**
* CON(C)CO[C@H](N)[C@@](C)(S)Cl, reaction energy -47 ± 4 kJ/mol, barrier 191 ± 4 kJ/mol  (addition)
* CC(S)Cl.CON(C)COC=N, reaction energy -3 ± 4 kJ/mol, barrier 339 ± 4 kJ/mol

---

**CC[C@H]1C=C(C)[C@@H](N)O1**
* CCC(O)/C=C(/C)C=N, reaction energy 45 ± 3 kJ/mol, barrier 235 ± 3 kJ/mol
* CC[C@@H]1O[C@]2(N)[C@H]1[C@H]2C, reaction energy 130 ± 3 kJ/mol, barrier 292 ± 3 kJ/mol

---

**C[C@H]1C[C@]1(OS)P(C)F**
* C=C(C(C)[SH]=O)P(C)F, reaction energy -20 ± 3 kJ/mol, barrier 222 ± 3 kJ/mol
* C=P[C@@]1(OS)C[C@@H]1C.F, reaction energy 175 ± 3 kJ/mol, barrier 278 ± 3 kJ/mol  (loss of hydrogen fluoride)

---

**CCC(C)=C=NSCN**
* CCC(C)C#N.NC=S, reaction energy -117 ± 3 kJ/mol, barrier 102 ± 3 kJ/mol
* CCC(C)(C#N)SCN, reaction energy -125 ± 3 kJ/mol, barrier 149 ± 9 kJ/mol  ([1,3] shift of a group)
* CCC(C)C1=NSCN1, reaction energy -126 ± 3 kJ/mol, barrier 215 ± 3 kJ/mol
* C=N.CC/C(C)=C/N=S, reaction energy 113 ± 9 kJ/mol, barrier 223 ± 3 kJ/mol
* C=N.CC/C(C)=C\N=S, reaction energy 113 ± 9 kJ/mol, barrier 224 ± 3 kJ/mol

---

**C=CN=C=O.OC1=C2NC12Cl**
* O=C=NC1CC2(O)[C-]3[NH+]1C32Cl, reaction energy -109 ± 3 kJ/mol, barrier 48 ± 3 kJ/mol  (cycloaddition)
* CC(N=C=O)C1=C([O-])C(Cl)=[NH+]1, reaction energy -198 ± 9 kJ/mol, barrier 102 ± 3 kJ/mol